Computed reactions, easiest found (electronic energies, gas phase; relative to separate molecules; products apart, ions in contact; closed-shell steps only; machine-learned potential)

Reactant: CC/C=C(\F)SC=C=C=O
Product: C#CC(=O)C(CC)C(F)=S
Barrier: 24 ± 1 kcal/mol
Reaction energy: -4 ± 1 kcal/mol

Reactant: CC/C=C(\F)SC=C=C=O
Product: CC[C@H]1OC#C[C@@H]2S[C@]12F
Barrier: 63 ± 1 kcal/mol
Reaction energy: 53 ± 1 kcal/mol

* * *

Reactant: C=CC(=O)C(=C)P(C)O
Product: C=C1C(=O)C(C)OP1C
Barrier: 59 ± 1 kcal/mol
Reaction energy: -10 ± 1 kcal/mol

* * *

Reactant: C#CC/C(OCOC)=[O+]/C
Product: C#CCC(OC)[O+]=C.C=O
Barrier: 46 ± 1 kcal/mol
Reaction energy: 32 ± 1 kcal/mol

Reactant: C#CC/C(OCOC)=[O+]/C
Product: C.C#CC/C(OC=O)=[O+]/C
Barrier: 78 ± 1 kcal/mol
Reaction energy: 4 ± 1 kcal/mol

* * *

Reactant: C=C=C1CCCC1=C=O
Product: C=C1C(=O)C2=C1CCC2
Barrier: 30 ± 1 kcal/mol
Reaction energy: -5 ± 1 kcal/mol

Reactant: C=C=C1CCCC1=C=O
Product: C#CC12CCCC1=C2O
Barrier: 76 ± 1 kcal/mol
Reaction energy: 53 ± 1 kcal/mol

Reactant: C=C=C1CCCC1=C=O
Product: C=C=C(C=C=O)CC=C
Barrier: 91 ± 2 kcal/mol
Reaction energy: 16 ± 1 kcal/mol

* * *

Reactant: C/C(C#CO)=C\Br
Product: C/C(C=C=O)=C\Br
Barrier: 59 ± 1 kcal/mol
Reaction energy: -31 ± 1 kcal/mol

Reactant: C/C(C#CO)=C\Br
Product: CC(=C=C=O)CBr
Barrier: 60 ± 1 kcal/mol
Reaction energy: -18 ± 1 kcal/mol

Reactant: C/C(C#CO)=C\Br
Product: CC(O)=C=C=CBr
Barrier: 94 ± 2 kcal/mol
Reaction energy: -3 ± 1 kcal/mol

* * *

Reactant: C/C=N/C=N.CNC(F)(F)Cl
Product: CC(/N=C\N)N(C)C(F)(F)Cl
Barrier: 13 ± 1 kcal/mol
Reaction energy: -20 ± 1 kcal/mol

Reactant: C/C=N/C=N.CNC(F)(F)Cl
Product: CC(NC=N)N(C)C(F)(F)Cl
Barrier: 34 ± 1 kcal/mol
Reaction energy: -18 ± 1 kcal/mol

* * *

Reactant: N#CC1(O)NN1.O=NCOF
Product: N=C(O/N=C/OF)C1(O)NN1
Barrier: 39 ± 1 kcal/mol
Reaction energy: -29 ± 1 kcal/mol

* * *

Reactant: C[C@H]1CC2=C1[C@H]2CC#N
Product: C[C@@H]1[C@@]23C[C@@]12[C@H]3CC#N
Barrier: 18 ± 1 kcal/mol
Reaction energy: -31 ± 1 kcal/mol

Reactant: C[C@H]1CC2=C1[C@H]2CC#N
Product: C=C1/C(=C\C)C1CC#N
Barrier: 20 ± 1 kcal/mol
Reaction energy: -48 ± 1 kcal/mol

* * *

Reactant: COCO/C(C)=[O+]\CCC(=O)O
Product: C=C(O)OCCC(=O)O.C=[O+]C
Barrier: 89 ± 1 kcal/mol
Reaction energy: 45 ± 1 kcal/mol

* * *

Reactant: CCCC(=S)S.SB1CC1
Product: CCCC(S)(S)SB1CC1
Barrier: 42 ± 2 kcal/mol
Reaction energy: -10 ± 1 kcal/mol

Reactant: CCCC(=S)S.SB1CC1
Product: CCCC(=S)SB1CC1.S
Barrier: 49 ± 1 kcal/mol
Reaction energy: 2 ± 1 kcal/mol

* * *

Reactant: C#CC(O)=C=O.CC(=C=N)C#N
Product: C#CC(=O)C(=O)C(=N)C(C)=C=N
Barrier: 24 ± 1 kcal/mol
Reaction energy: -26 ± 1 kcal/mol

* * *

Reactant: C/N=C(\C)C(N)(O)CBr
Product: C/N=C(\C)C([NH3+])([O-])CBr
Barrier: 37 ± 1 kcal/mol
Reaction energy: 22 ± 1 kcal/mol

Reactant: C/N=C(\C)C(N)(O)CBr
Product: C/N=C(\C)C(N)(Br)CO
Barrier: 44 ± 1 kcal/mol
Reaction energy: 2 ± 1 kcal/mol

Reactant: C/N=C(\C)C(N)(O)CBr
Product: C/N=C(\C)C(=O)CBr.N
Barrier: 54 ± 1 kcal/mol
Reaction energy: 12 ± 1 kcal/mol

Reactant: C/N=C(\C)C(N)(O)CBr
Product: C/N=C(\C)C(=N)CBr.O
Barrier: 57 ± 1 kcal/mol
Reaction energy: 13 ± 1 kcal/mol

Reactant: C/N=C(\C)C(N)(O)CBr
Product: C/N=C(C)/C(N)=C\Br.O
Barrier: 68 ± 1 kcal/mol
Reaction energy: 20 ± 1 kcal/mol